Computed barriers and reaction energies (gas phase, electronic energies; relative to separate molecules; ±0.04 eV)

CB(C)S[CH:4]=[CH2:3].CSC(=[O:1])[CH2:2]O>>CS/C([O:1][CH:4](SB(C)C)[CH3:3])=[CH:2]\O
broken C2–H5; formed O1–C4, H5–C3
barrier 1.71 eV, ΔE 0.03 eV